[1,3] hydrogen shift, calculated barrier and reaction energy (gas phase, no zero-point energy; closed-shell steps only)

(barrier, reaction energy; kcal/mol)
C/C(S)=N\CCN(C)C → CC(=S)NCCN(C)C: 27.0 ± 0.7, -15.5 ± 0.6
C/N=C(/O)CCC#N → CNC(=O)CCC#N: 31.8 ± 0.6, -14.7 ± 0.6
O=C=C1CCC(S)=N1 → O=C=C1CCC(=S)N1: 33.7 ± 0.6, -4.1 ± 0.6
O=C([O-])CC(=O)C(F)(F)F → O=C(/C=C(/[O-])O)C(F)(F)F: 36.6 ± 0.7, -14.0 ± 0.7
CNO[C@H]1CNN[C@H]1C(=O)S → CNO[C@H]1CNN[C@H]1C(O)=S: 37.6 ± 0.8, +2.7 ± 0.8
O=C([O-])CC(=O)OC(F)(F)F → O=C(/C=C(/[O-])O)OC(F)(F)F: 37.7 ± 0.8, -8.0 ± 0.8
COc1ccc(C(=O)CC(=O)[O-])cc1 → COc1ccc(C(=O)/C=C(\[O-])O)cc1: 41.1 ± 0.6, +5.8 ± 0.6
Nc1ccc(C(=O)CC(=O)[O-])cc1 → Nc1ccc(C(=O)/C=C(/[O-])O)cc1: 42.6 ± 0.9, -7.1 ± 0.9
O=C([O-])CC(=O)Oc1ccccc1 → O=C(/C=C(/[O-])O)Oc1ccccc1: 43.1 ± 0.5, -2.9 ± 0.5
NC(=O)C(=O)CC(=O)[O-] → NC(=O)C(=O)/C=C(\[O-])O: 44.7 ± 0.7, +6.7 ± 0.6
C=C=C(O)NNC(F)[SiH3] → C=C/C(O)=N/NC(F)[SiH3]: 44.8 ± 0.6, -32.1 ± 0.6
O=CC/C([O-])=C/Cl → O=C(/C=C/[O-])CCl: 45.0 ± 0.5, -15.3 ± 0.5
C=C(CC)OC(=C)NF → C=C(CC)O/C(C)=N\F: 48.3 ± 0.6, -15.4 ± 0.6
C[C@H](O)[C@H](O)C(N)=O → C[C@H](O)[C@H](O)C(=N)O: 49.8 ± 0.6, +14.3 ± 0.6
CC1=C([SiH3])C(=N)NC1 → CC1=C([SiH3])C(N)=NC1: 51.7 ± 0.6, -2.4 ± 0.6
O=NC(=S)C1CON1 → O=N/C(S)=C1/CON1: 52.8 ± 2.1, -8.8 ± 0.6
CCCC(=S)S → CCC=C(S)S: 59.0 ± 0.4, +8.1 ± 0.4
C=C(O)C(=S)C(C)C → CC(=O)C(=S)C(C)C: 64.9 ± 0.6, -4.5 ± 0.6
C[Si@H]1C=N[C@@H](C=N)C1 → C[SiH]1C=N/C(=C\N)C1: 65.4 ± 0.6, -5.7 ± 0.6
CS(=O)(=O)C[C@H](O)[C@@H](O)CCl → C=S(=O)(O)CC(O)C(O)CCl: 66.1 ± 0.8, +47.8 ± 0.8
C=C(N)C(C)(F)ON → CC(=N)C(C)(F)ON: 67.2 ± 0.6, -3.3 ± 0.6
C=C(OC)[SiH2]Cl → CO/C(C)=[SiH]\Cl: 68.2 ± 0.4, +27.5 ± 0.4
CC(=O)CCC(O)CO → C=C(O)CCC(O)CO: 70.3 ± 0.4, +13.7 ± 0.4
O=C1CCOCC1(F)Cl → OC1=CCOCC1(F)Cl: 71.7 ± 0.6, +6.2 ± 0.6
C=C1CC(C)=C(P)C1 → CC1=CC(P)=C(C)C1: 106.0 ± 2.1, -4.1 ± 0.6